Calculated reactions, lowest barriers found (gas phase, no zero-point energy; products apart; closed-shell steps only)

{"reactant": "CC[SiH2][BH2-][NH2+]COCOC", "reactions_kcal_mol": [{"product": "BNCOCOC.CC[SiH3]", "barrier": 49, "reaction_energy": -3, "error": 1}, {"product": "C=O.CC[SiH2][BH2-][NH2+]COC", "barrier": 85, "reaction_energy": 16, "error": 1, "type": "loss of formaldehyde"}, {"product": "CC[SiH2]OCOC.[BH2-]1C[NH2+]1", "barrier": 87, "reaction_energy": -14, "error": 1}]}


{"reactant": "CC1CN/C1=C(\\F)C(O)=C=O", "reactions_kcal_mol": [{"product": "CC1=C(/C(F)=C(\\O)C=O)NC1", "barrier": 64, "reaction_energy": -12, "error": 1, "type": "[1,5] hydrogen shift"}]}


{"reactant": "C=CC(C=S)(CC)NCO", "reactions_kcal_mol": [{"product": "C=CC(N)(C=S)CC.C=O", "barrier": 41, "reaction_energy": 14, "error": 1, "type": "loss of formaldehyde"}, {"product": "C=C/C(=C/S)CC.N=CO", "barrier": 43, "reaction_energy": -4, "error": 1}, {"product": "CC[C@]1(C=S)NCO[C@@H]1C", "barrier": 54, "reaction_energy": -14, "error": 1}, {"product": "C=CC(C=S)(CC)N=C.O", "barrier": 54, "reaction_energy": 13, "error": 1, "type": "loss of water"}, {"product": "C=CC(CC)(CS)/N=C/O", "barrier": 61, "reaction_energy": -15, "error": 1}, {"product": "C#C.CC/C(=C\\S)NCO", "barrier": 63, "reaction_energy": 32, "error": 1, "type": "loss of acetylene"}]}


{"reactant": "CC(=O)NC(N)(C#N)Cc1ccc(C(F)(F)F)cc1", "reactions_kcal_mol": [{"product": "C.N#CC(N)(Cc1ccc(C(F)(F)F)cc1)N=C=O", "barrier": 87, "reaction_energy": 19, "error": 1, "type": "loss of methane"}]}


{"reactant": "C[Si](C)(C)CC(N)C#N", "reactions_kcal_mol": [{"product": "C[Si](C)(C)CC=N.[C-]#[NH+]", "barrier": 45, "reaction_energy": 38, "error": 1}, {"product": "C[Si](C)(C)/C=C/C#N.N", "barrier": 68, "reaction_energy": 14, "error": 1, "type": "loss of ammonia"}, {"product": "C.C[Si]1(C)CC(C#N)N1", "barrier": 75, "reaction_energy": 8, "error": 1, "type": "loss of methane"}, {"product": "C[Si]1(C)CC(=N)C(N)C1", "barrier": 97, "reaction_energy": 1, "error": 1}]}


{"reactant": "CC1(N)CC(Cl)=CO1", "reactions_kcal_mol": [{"product": "CC(=N)CC(Cl)C=O", "barrier": 34, "reaction_energy": 0, "error": 1}, {"product": "CC(=N)C/C(Cl)=C\\O", "barrier": 47, "reaction_energy": 5, "error": 1}, {"product": "C=C(N)CC(Cl)C=O", "barrier": 54, "reaction_energy": 5, "error": 1}, {"product": "CC(N)/C=C(/Cl)C=O", "barrier": 56, "reaction_energy": 12, "error": 1}]}


{"reactant": "C#CCC(N)C#N", "reactions_kcal_mol": [{"product": "C=C=C.N#CC=N", "barrier": 51, "reaction_energy": 24, "error": 1}, {"product": "C=C=CC1=NC1N", "barrier": 61, "reaction_energy": 31, "error": 1}, {"product": "C#C/C=C/C#N.N", "barrier": 66, "reaction_energy": 13, "error": 1, "type": "loss of ammonia"}, {"product": "C=C1CC(C#N)N1", "barrier": 81, "reaction_energy": -7, "error": 1}, {"product": "C#C/C=N\\C=C\\N", "barrier": 93, "reaction_energy": 16, "error": 1}, {"product": "NC1=C=NC=CC1", "barrier": 102, "reaction_energy": 25, "error": 2}]}


{"reactant": "C=C(Cl)/C=C\\O", "reactions_kcal_mol": [{"product": "C/C(Cl)=C\\C=O", "barrier": 24, "reaction_energy": -7, "error": 1, "type": "[1,5] hydrogen shift"}]}


{"reactant": "O[C@@]1(S)[C@@H]2CC[C@H]1CC2", "reactions_kcal_mol": [{"product": "O.S=C1[C@@H]2CC[C@H]1CC2", "barrier": 41, "reaction_energy": 13, "error": 1, "type": "loss of water"}, {"product": "O=C1[C@@H]2CC[C@H]1CC2.S", "barrier": 48, "reaction_energy": 13, "error": 1, "type": "loss of hydrogen sulfide"}, {"product": "OC(=S)C1CCCCC1", "barrier": 63, "reaction_energy": -8, "error": 1}, {"product": "O=C(S)C1CCCCC1", "barrier": 79, "reaction_energy": -10, "error": 1}]}


{"reactant": "CC1=C(C(C)N)COCC1", "reactions_kcal_mol": [{"product": "C=C1CCOC/C1=C/C.N", "barrier": 59, "reaction_energy": 15, "error": 1, "type": "loss of ammonia"}, {"product": "C=C/C(C)=C(\\CO)C(C)N", "barrier": 78, "reaction_energy": 11, "error": 1}, {"product": "CC1=CCOCC1.CC=N", "barrier": 99, "reaction_energy": 18, "error": 1}]}


{"reactant": "NC(O[SiH3])[N+]12C=C1[N-]2", "reactions_kcal_mol": [{"product": "N#C/C=N/C(N)O[SiH3]", "barrier": 7, "reaction_energy": -116, "error": 1}, {"product": "C#C/N=N/C(N)O[SiH3]", "barrier": 15, "reaction_energy": -55, "error": 2}, {"product": "C1=NN=C1.N=CO[SiH3]", "barrier": 24, "reaction_energy": -32, "error": 1}]}


{"reactant": "CC#CCC(N)(C#N)NC(C)=O", "reactions_kcal_mol": [{"product": "CC#CCC(=N)C#N.CC(=N)O", "barrier": 38, "reaction_energy": 27, "error": 1}, {"product": "CC#CCC(N)(C#N)/N=C(\\C)O", "barrier": 46, "reaction_energy": 13, "error": 1, "type": "[1,3] hydrogen shift"}, {"product": "CC#CCC(N)(C#N)/N=C(/C)O", "barrier": 50, "reaction_energy": 8, "error": 1}, {"product": "C=C=CC.CC(=O)NC(=N)C#N", "barrier": 54, "reaction_energy": 21, "error": 1}, {"product": "C=C=CC.CC(=O)/N=C(\\N)C#N", "barrier": 58, "reaction_energy": 20, "error": 1}, {"product": "CC#CCC(=N)C#N.CC(N)=O", "barrier": 73, "reaction_energy": 16, "error": 1}, {"product": "CC(=O)NC1(C#N)CC=C(C)N1", "barrier": 85, "reaction_energy": -26, "error": 1}]}